Calculated relative energies of isomers, kcal/mol (gas phase, no zero-point energy; best shapes found; from a machine-learned potential, ±0.8 kcal/mol)

isomer,energy
CNC(C)/C=C1/NC=CO1,0.0
C[C@@H]1CC2=NC[C@@H](O2)N1C,9.0
C[C@@H]1C=C2NC[C@@H](O2)N1C,20.9

isomer,energy
CSC1C/C(=C(\C)S)C(=O)S1,0.0
CSC1CC(C(C)=S)=C(O)S1,4.1
CSC(S)CC(=C=O)C(C)=S,22.6
CSC/C=C(/C(C)=S)C(O)=S,25.8